Easiest reactions found, calculated (gas phase, no zero-point energy; reactants and products apart; machine-learned potential)

reaction, barrier, reaction energy (kJ/mol)
N=CCCl.[SiH4]>>C=CN[SiH3].Cl,186 ± 2,-106 ± 1
N=CCCl.[SiH4]>>[H][H].[SiH3]/N=C/CCl,190 ± 1,-9 ± 1
N=CCCl.[SiH4]>>NC([SiH3])CCl,195 ± 2,-101 ± 1
N=CCCl.[SiH4]>>[SiH3]NCCCl,198 ± 1,-161 ± 1
N=CCCl.[SiH4]>>CC=N.[SiH3]Cl,311 ± 2,-161 ± 1
COc1ccc(CC=N)cc1.[SiH4]>>COc1ccc(CCN[SiH3])cc1,187 ± 4,-155 ± 4
COc1ccc(CC=N)cc1.[SiH4]>>COC1=CC([SiH3])C(CC=N)=CC1,201 ± 4,13 ± 4
COc1ccc(CC=N)cc1.[SiH4]>>COC1=CCC(CC=N)=CC1[SiH3],205 ± 4,3 ± 4
COc1ccc(CC=N)cc1.[SiH4]>>CO[C@H]1C=C[C@@]([SiH3])(CC=N)C=C1,208 ± 4,42 ± 4